Computed reactions, easiest found (electronic energies, gas phase; products apart; closed-shell steps only)

CSC1(C)CCCC1

| product | reaction energy (kJ/mol) | barrier (kJ/mol) | kind |
|---|---|---|---|
| C=C1CCCC1.CS | 100 ± 2 | 278 ± 2 | loss of methanethiol |
| C=S.CC1CCCC1 | 118 ± 2 | 297 ± 9 |  |
| CC1=CCCC1.CS | 85 ± 2 | 297 ± 9 | loss of methanethiol |
| C=CCC[C-](C)[SH+]C | 329 ± 2 | 435 ± 2 |  |